Calculated reaction energies (electronic energies, gas phase; products apart; ±2 kJ/mol)

Reactions of CS[C@H](F)[C@H](C)CN
- CS/C=C(\C)CN.F: ΔE = 51 kJ/mol
- C/C=C(/F)SC.CN: ΔE = 116 kJ/mol